Computed activation energies (gas phase, no zero-point energy; closed-shell steps only)

CC1=C=N[C@H](C)P[C@H]1C
* C/C=C(\C)C#N.CC=P, barrier 18.4 ± 0.7 kcal/mol
* CC#C/N=C/C.CC=P, barrier 40.3 ± 0.6 kcal/mol

C=NC(O)C(=C)NCN
* C=N.C=NC(O)C(C)=N, barrier 45.5 ± 0.6 kcal/mol
* C=C1NCNCNC1O, barrier 47.7 ± 0.6 kcal/mol
* C=N[C@H]1O[C@]1(C)NCN, barrier 48.2 ± 0.6 kcal/mol
* C=NC(=C)C(O)N=C.N, barrier 48.7 ± 0.6 kcal/mol
* C=N.C=NC(O)C(=C)N, barrier 66.1 ± 0.6 kcal/mol
* C#CNCN.C/N=C/O, barrier 73.3 ± 0.6 kcal/mol

C=C1SCC(=O)C1=O
* O=C1CSC2=C1OC2, barrier 61.3 ± 0.7 kcal/mol
* C=C1SC=C(O)C1=O, barrier 72.2 ± 0.6 kcal/mol
* O=C1C([O-])=C[S+]2CC12, barrier 82.1 ± 0.7 kcal/mol
* C=C1[S+]=CC([O-])=C1O, barrier 88.6 ± 2.1 kcal/mol